Lowest calculated barriers found (electronic energies, gas phase; reactants and products apart; closed-shell steps only; from a machine-learned potential)

Start: C=C(C)CC(C)(N)F
  C=C(C)CC(=C)N.F   barrier 39.4 ± 0.6 kcal/mol, reaction energy 19.2 ± 0.6 kcal/mol  (loss of hydrogen fluoride)
  C=C(C)CC(C)=N.F   barrier 42.4 ± 0.6 kcal/mol, reaction energy 16.6 ± 0.6 kcal/mol  (loss of hydrogen fluoride)
  CC1(C)CC(C)(F)N1   barrier 70.3 ± 2.1 kcal/mol, reaction energy 6.8 ± 0.6 kcal/mol
  C=C(C)CC(=C)F.N   barrier 82.6 ± 0.6 kcal/mol, reaction energy 26.7 ± 0.6 kcal/mol  (loss of ammonia)

Start: C/C=C(/C)OC=C(C)C
  C=C[C@@]1(C)O[C@H]1C(C)C   barrier 49.0 ± 0.4 kcal/mol, reaction energy 4.3 ± 0.4 kcal/mol
  CC1=CCC(C(C)C)O1   barrier 91.6 ± 0.4 kcal/mol, reaction energy -19.5 ± 0.4 kcal/mol

Start: FC1(Cl)C=CCOC1
  Cl.FC1=CC=COC1   barrier 48.1 ± 0.6 kcal/mol, reaction energy 15.2 ± 0.6 kcal/mol  (loss of hydrogen chloride)
  Cl.FC1=COCC=C1   barrier 52.5 ± 0.6 kcal/mol, reaction energy 19.1 ± 0.6 kcal/mol  (loss of hydrogen chloride)
  F[C@@]12COC[C@@H]1[C@@H]2Cl   barrier 59.4 ± 0.6 kcal/mol, reaction energy 15.9 ± 0.6 kcal/mol
  FC1(CCl)C=CCO1   barrier 61.4 ± 0.6 kcal/mol, reaction energy -6.6 ± 0.6 kcal/mol
  FC1C=C(Cl)COC1   barrier 63.2 ± 0.6 kcal/mol, reaction energy 1.1 ± 0.6 kcal/mol  ([1,3] shift of a group)
  ClC1=CC=COC1.F   barrier 64.0 ± 0.6 kcal/mol, reaction energy 8.9 ± 0.6 kcal/mol  (loss of hydrogen fluoride)
  ClC1=COCC=C1.F   barrier 68.2 ± 0.6 kcal/mol, reaction energy 11.7 ± 0.6 kcal/mol  (loss of hydrogen fluoride)
  C=CCC(F)(Cl)C=O   barrier 76.2 ± 0.6 kcal/mol, reaction energy 4.2 ± 0.6 kcal/mol
  FCC1(Cl)C=CCO1   barrier 78.8 ± 0.6 kcal/mol, reaction energy -0.8 ± 0.6 kcal/mol
  CC(F)(Cl)/C=C\C=O   barrier 93.0 ± 2.1 kcal/mol, reaction energy 0.2 ± 0.6 kcal/mol

Start: Nc1occc1F.Nn1oooc(=O)o1
  N=C1OC=C[C@@]1(F)[C@@]1(O)OOON(N)O1   barrier 22.4 ± 1.1 kcal/mol, reaction energy -3.5 ± 1.1 kcal/mol  (addition)

Start: CC[C@@H](C)O[C@](C)(NO)SC
  CCC(C)O.CS/C(C)=[NH+]/[O-]   barrier 33.7 ± 0.8 kcal/mol, reaction energy 12.8 ± 0.8 kcal/mol
  CCC(C)O/C(C)=N/O.CS   barrier 40.9 ± 0.8 kcal/mol, reaction energy 2.9 ± 0.8 kcal/mol  (loss of methanethiol)
  CCC(C)O.CS/C(C)=N/O   barrier 51.1 ± 0.8 kcal/mol, reaction energy 0.9 ± 0.8 kcal/mol
  C/C=C/C.CSC(C)(O)NO   barrier 65.8 ± 0.8 kcal/mol, reaction energy 11.9 ± 0.8 kcal/mol

Start: CC[C@@](C)(N)[C@@H](O)N=O
  CCC(C)=N.O/C=N\O   barrier 16.6 ± 0.6 kcal/mol, reaction energy -2.6 ± 0.6 kcal/mol
  C=C(N)CC.O/C=N\O   barrier 26.2 ± 0.6 kcal/mol, reaction energy 1.7 ± 0.6 kcal/mol
  C=C(CC)C(O)N=O.N   barrier 73.0 ± 0.6 kcal/mol, reaction energy 18.3 ± 0.7 kcal/mol  (loss of ammonia)

Start: C=CC(CS)N=C
  C=CC1CSCN1   barrier 38.5 ± 0.5 kcal/mol, reaction energy -14.1 ± 0.5 kcal/mol
  C=C/C=N/C.C=S   barrier 44.1 ± 0.5 kcal/mol, reaction energy 22.3 ± 0.5 kcal/mol
  C=N[C@@H]1CS[C@@H]1C   barrier 54.8 ± 2.1 kcal/mol, reaction energy -3.9 ± 0.5 kcal/mol
  SC[C@@H]1[C@H]2CCN12   barrier 61.9 ± 0.5 kcal/mol, reaction energy 15.7 ± 0.5 kcal/mol

Start: CNCC(N)C(C)C
  CN[CH-]C([NH3+])C(C)C   barrier 71.4 ± 0.6 kcal/mol, reaction energy 66.0 ± 0.6 kcal/mol  ([1,3] hydrogen shift)
  CNCC=C(C)C.N   barrier 84.9 ± 0.6 kcal/mol, reaction energy 14.5 ± 0.6 kcal/mol  (loss of ammonia)
  CCC.CNCC=N   barrier 100.8 ± 0.6 kcal/mol, reaction energy 19.9 ± 0.6 kcal/mol
  C=NC.CC(C)CN   barrier 103.9 ± 0.6 kcal/mol, reaction energy 20.9 ± 0.6 kcal/mol

Start: CC(F)C1=C(O)OCO1
  C/C=C1\OCOC1=O.F   barrier 20.4 ± 0.6 kcal/mol, reaction energy -18.9 ± 0.6 kcal/mol  (loss of hydrogen fluoride)
  C/C=C1/OCOC1=O.F   barrier 24.3 ± 0.6 kcal/mol, reaction energy -17.3 ± 0.7 kcal/mol  (loss of hydrogen fluoride)
  CC(F)C(=C=O)OCO   barrier 55.6 ± 0.6 kcal/mol, reaction energy 8.2 ± 0.6 kcal/mol
  C.O=C1OCO/C1=C\F   barrier 67.9 ± 0.6 kcal/mol, reaction energy -3.3 ± 0.6 kcal/mol  (loss of methane)

Start: O=C(CCCl)[NH2+][B-](F)(F)F
  F.O=C(CCCl)NB(F)F   barrier 36.8 ± 0.7 kcal/mol, reaction energy 23.1 ± 0.7 kcal/mol  (loss of hydrogen fluoride)
  NB(F)F.O=C(F)CCCl   barrier 41.8 ± 0.7 kcal/mol, reaction energy 22.6 ± 0.7 kcal/mol
  O/C(CCCl)=[NH+]\[B-](F)(F)F   barrier 50.2 ± 0.7 kcal/mol, reaction energy -5.8 ± 0.7 kcal/mol  ([1,3] hydrogen shift)
  C=CC(=O)[NH2+][B-](F)(F)F.Cl   barrier 61.6 ± 0.7 kcal/mol, reaction energy 19.0 ± 0.7 kcal/mol  (loss of hydrogen chloride)
  O/C(=C/CCl)[NH2+][B-](F)(F)F   barrier 68.8 ± 0.7 kcal/mol, reaction energy 13.6 ± 0.7 kcal/mol  ([1,3] hydrogen shift)
  F[B-](F)(F)[NH2+]C1(Cl)CCO1   barrier 82.8 ± 0.7 kcal/mol, reaction energy 23.2 ± 0.7 kcal/mol

Start: N#CC=O.O=C=C(Cl)C=S
  N#CC1OC(=O)C(Cl)=CS1   barrier 2.6 ± 0.7 kcal/mol, reaction energy -42.6 ± 0.7 kcal/mol  ([4+2] cycloaddition)
  O=Cc1nscc(Cl)c1=O   barrier 21.9 ± 0.7 kcal/mol, reaction energy -35.9 ± 0.7 kcal/mol  ([4+2] cycloaddition)
  N#CC(=O)C(=O)/C(Cl)=C\S   barrier 26.7 ± 0.7 kcal/mol, reaction energy -26.0 ± 0.7 kcal/mol  (addition)
  O=C=C=NSCC(Cl)=C=O   barrier 40.4 ± 0.7 kcal/mol, reaction energy 22.5 ± 0.7 kcal/mol  (addition)

Start: CO[C@@H]1C[C@@H](F)N1
  C=CN[C]OC.F   barrier 56.8 ± 0.5 kcal/mol, reaction energy 27.4 ± 0.5 kcal/mol  (loss of hydrogen fluoride)
  CO.FC1CC=N1   barrier 61.9 ± 0.5 kcal/mol, reaction energy 22.9 ± 0.5 kcal/mol  (loss of methanol)
  C=COC.N=CF   barrier 67.3 ± 2.1 kcal/mol, reaction energy 12.7 ± 0.5 kcal/mol  (retro-[2+2] cycloaddition)
  C=CF.COC=N   barrier 69.4 ± 2.1 kcal/mol, reaction energy 10.8 ± 0.5 kcal/mol  (retro-[2+2] cycloaddition)